Loss of acetic acid, calculated (gas phase, no zero-point energy; products apart; closed-shell steps only)

(barrier, reaction energy; kcal/mol)
CC(=O)OC(O)C(C)=O>>CC(=O)C=O.CC(=O)O  21.2 ± 0.4  +13.2 ± 0.4
CC(=O)OC(O)C(=O)CC#N>>CC(=O)O.N#CCC(=O)C=O  55.9 ± 0.8  +14.6 ± 0.8
CC(=O)OC(O)C(=O)CC=O>>CC(=O)O.O=CCC(=O)C=O  21.2 ± 0.4  +13.3 ± 0.4
CC(=O)OC(O)C(=O)CCC(=O)O>>CC(=O)O.O=CC(=O)CCC(=O)O  55.9 ± 0.5  +13.7 ± 0.5